Calculated reactions, lowest barriers found (gas phase, electronic energies; reactants and products apart; closed-shell steps only; machine-learned potential)

Reactant: CC1(O)SNC1=C=C=S
Product: CC(=O)C(=C=C=S)NS
Reaction energy: -15.1 ± 0.6 kcal/mol
Barrier: 21.6 ± 0.6 kcal/mol

Reactant: CC1(O)SNC1=C=C=S
Product: CC1(O)SN=C1C=C=S
Reaction energy: -12.5 ± 0.6 kcal/mol
Barrier: 46.9 ± 0.6 kcal/mol

Reactant: CC1(O)SNC1=C=C=S
Product: CC(=O)SNC#CC=S
Reaction energy: -3.4 ± 0.6 kcal/mol
Barrier: 53.7 ± 0.6 kcal/mol

Reactant: CC1(O)SNC1=C=C=S
Product: CC(O)=S.N=C=C=C=S
Reaction energy: -7.9 ± 0.7 kcal/mol
Barrier: 56.7 ± 2.1 kcal/mol

Reactant: C=NC1=C=NCCC1=O
Product: C=C.C=NC(=C=O)C#N
Reaction energy: -1.9 ± 0.7 kcal/mol
Barrier: 23.4 ± 0.6 kcal/mol

Reactant: C=NC1=C=NCCC1=O
Product: C=NC1=C=[NH+]CC=C1[O-]
Reaction energy: 28.9 ± 2.1 kcal/mol
Barrier: 54.4 ± 0.6 kcal/mol

Reactant: C=NC1=C=NCCC1=O
Product: C=C=O.C=NC#CN=C
Reaction energy: 37.6 ± 0.6 kcal/mol
Barrier: 61.2 ± 0.6 kcal/mol

Reactant: O=C(C=S)CC1CO1
Product: [O-]/C(C=[SH+])=C\C1CO1
Reaction energy: 41.1 ± 2.1 kcal/mol
Barrier: 53.3 ± 2.1 kcal/mol

Reactant: O=C(C=S)CC1CO1
Product: O=C(C=S)/C=C/CO
Reaction energy: -11.6 ± 0.6 kcal/mol
Barrier: 53.5 ± 0.6 kcal/mol

Reactant: O=C(C=S)CC1CO1
Product: O=CCCC(=O)C=S
Reaction energy: -24.5 ± 0.6 kcal/mol
Barrier: 58.9 ± 2.1 kcal/mol

Reactant: O=C(C=S)CC1CO1
Product: CC(=O)CC(=O)C=S
Reaction energy: -28.8 ± 0.6 kcal/mol
Barrier: 60.9 ± 2.1 kcal/mol

Reactant: O=C(C=S)CC1CO1
Product: OC(=C=S)CC1CO1
Reaction energy: 15.0 ± 0.6 kcal/mol
Barrier: 67.3 ± 2.1 kcal/mol

Reactant: O=C(C=S)CC1CO1
Product: O=C1C[C@H]2O[C@H]2[C@H]1S
Reaction energy: -21.4 ± 0.6 kcal/mol
Barrier: 70.5 ± 2.1 kcal/mol

Reactant: O=C(C=S)CC1CO1
Product: C=CC(=O)C=S.C=O
Reaction energy: 8.3 ± 0.6 kcal/mol
Barrier: 74.8 ± 0.6 kcal/mol

Reactant: N[C@]1(CO)O[C@@H](O)C=C[C@@H]1F
Product: N[C@@](O)(CO)[C@@H](F)/C=C\C=O
Reaction energy: 4.7 ± 0.8 kcal/mol
Barrier: 48.6 ± 0.8 kcal/mol

Reactant: CC1=C(O)N1.O=C(Cl)c1cocn1
Product: C[C@]1([C@]2(C(=O)Cl)COC=N2)NC1=O
Reaction energy: -54.8 ± 0.9 kcal/mol
Barrier: 18.7 ± 0.9 kcal/mol

Reactant: CN(C)c1cccc(Cc2cccs2)c1
Product: CN(C)c1cccc2c1C1[CH-]C=C(C2)[SH+]1
Reaction energy: 78.5 ± 1.1 kcal/mol
Barrier: 120.6 ± 2.3 kcal/mol

Reactant: CC[Si]1(CO)CC=COC1
Product: CC[Si@@]12CC[C@@H](OC1)OC2
Reaction energy: -5.3 ± 0.7 kcal/mol
Barrier: 60.6 ± 0.7 kcal/mol

Reactant: CC[Si]1(CO)CC=COC1
Product: CC[Si@]12COC[C@H](C1)OC2
Reaction energy: -0.9 ± 0.7 kcal/mol
Barrier: 63.6 ± 0.7 kcal/mol

Reactant: C=CN(C)N=C=CCC
Product: CCC(C#N)C/C=N/C
Reaction energy: -54.8 ± 0.6 kcal/mol
Barrier: 14.4 ± 0.6 kcal/mol

Reactant: C=CN(C)N=C=CCC
Product: CCC=C=NC/C=N/C
Reaction energy: -21.7 ± 0.6 kcal/mol
Barrier: 24.4 ± 2.1 kcal/mol

Reactant: C=CN(C)N=C=CCC
Product: C=CN(C)C(C#N)CC
Reaction energy: -45.0 ± 0.6 kcal/mol
Barrier: 25.0 ± 2.1 kcal/mol